Isomers, calculated energies in kJ/mol (electronic energies, gas phase; best shapes found; machine-learned potential)

C=C1CSS[C@H](Cl)[C@H]1C < C=C1CS[C@H](SCl)[C@H]1C < C=C(CCl)C(C)C1SS1 < C=C(C)C(C)C(=S)SCl < C=C(CSCl)C(C)C=S
0, 20 ± 3, 61 ± 3, 62 ± 3, 106 ± 3

COC(=O)OCCSC=O < COC(=O)C(=O)SCCO < COC1(O)OCCSC1=O < CO/C(O)=C(/O)SCC=O
0, 31 ± 3, 53 ± 3, 145 ± 3

CC1C(=O)Cc2ccoc21 < C[C@H]1C(=O)C=C2C=CO[C@@H]21 < CCc1occc1C=C=O < CC1C(O)=Cc2ccoc21 < C=C/C(O)=C\c1ccoc1 < CC1=c2occc2=CC1O < CC1=C(O)C=C2C=COC21
0, 31 ± 2, 56 ± 2, 61 ± 2, 88 ± 2, 102 ± 2, 111 ± 2

C=C(CCP)C(C)C=C=O < C#COC[C@H]1CCP[C@H]1C < C#COC/C(=C/C)CCP
0, 79 ± 3, 160 ± 3

C/C(=C\C(C)(N)CO)[SiH2]O < C[C@H]([SiH2]O)[C@H]1OC[C@]1(C)N < C[C@H]([SiH2]O)[C@H]1N[C@]1(C)CO
0, 11 ± 3, 21 ± 3

CC1(N)SNC/C1=N\O < CC1(N)SNC/C1=N/O < C=NSC(C)(N)/C=N\O < C[C@]1(N)SNC[C@H]1N=O
0, 10 ± 3, 72 ± 3, 78 ± 3

C[C@H](N)[C@]12OCC[C@H]1S2 < CCOC(=C=S)C(C)N < CCO[C@]1(C=S)C[C@H]1N
0, 124 ± 3, 127 ± 3

CSC1=NCCO1 < COC(C)SC#N < COCCN=C=S < COC(=S)N1CC1 < COC1CN1C=S
0, 41 ± 2, 42 ± 2, 107 ± 2, 158 ± 2

OB1CNC(=S)O1 < OB(O)CN=C=S < OB1CN=C(S)O1 < OB(O)/C=N\C=S < OB(O)SC1=NC1 < OB(O)C1N=C1S
0, 10 ± 2, 54 ± 2, 109 ± 2, 113 ± 2, 171 ± 2

O=Cc1c[nH]cc1/C=[NH+]\[S-] < O=Cc1c[nH]cc1/C=N/S < O=Cc1c[nH]cc1/C=[NH+]/[S-] < O=CC1=CN[C@H]2SN=C[C@@H]12 < O=Cc1c[nH]cc1CN=S < O=CC1=C(CN=S)CN=C1
0, 5 ± 9, 6 ± 9, 11 ± 9, 96 ± 9, 171 ± 9